Computed reactions, easiest found (gas phase, no zero-point energy; relative to separate molecules; from a machine-learned potential)

C1CO1.c1c[nH]cn1
1. OCCn1[c-][nH+]cc1; ΔE -53 ± 2 kJ/mol; activation energy 220 ± 2 kJ/mol
2. C1=N[C@@H]2N[C@H]1CCO2; ΔE -83 ± 2 kJ/mol; activation energy 262 ± 2 kJ/mol
3. C1=N[C@@H]([C@H]2CO2)NC1; ΔE +4 ± 2 kJ/mol; activation energy 282 ± 2 kJ/mol
4. C1=N[C@@H]([C@@H]2CO2)NC1; ΔE +2 ± 2 kJ/mol; activation energy 283 ± 2 kJ/mol
5. C1=NCN[C@@H]1[C@H]1CO1; ΔE +12 ± 2 kJ/mol; activation energy 294 ± 2 kJ/mol
C=C(C)C1CO1.c1c[nH]cn1
1. C=C(CC1NC=CN1)C1CO1; ΔE +48 ± 3 kJ/mol; activation energy 185 ± 3 kJ/mol
2. CC(C)([C@@H]1C=NC=N1)[C@@H]1CO1; ΔE -40 ± 3 kJ/mol; activation energy 196 ± 3 kJ/mol
3. C[C@@H](C[C@H]1C=NC=N1)[C@H]1CO1; ΔE -31 ± 3 kJ/mol; activation energy 208 ± 3 kJ/mol
4. C[C@@H](C[C@@H]1C=NC=N1)[C@H]1CO1; ΔE -32 ± 3 kJ/mol; activation energy 212 ± 3 kJ/mol
5. C/C(CC1CNC=N1)=C1/CO1; ΔE +17 ± 3 kJ/mol; activation energy 222 ± 3 kJ/mol
6. C/C(CC1CN=CN1)=C1\CO1; ΔE +13 ± 3 kJ/mol; activation energy 224 ± 3 kJ/mol
7. CC(C)(C1CO1)n1ccnc1; ΔE -92 ± 3 kJ/mol; activation energy 234 ± 3 kJ/mol
8. C=C(CN1C=CNC1)C1CO1; ΔE +82 ± 3 kJ/mol; activation energy 239 ± 3 kJ/mol
9. C/C(CC1NC=CN1)=C1\CO1; ΔE +74 ± 3 kJ/mol; activation energy 245 ± 3 kJ/mol
10. C/C(=C/[C@@H]1N=CCN1)[C@@H]1CO1; ΔE +30 ± 3 kJ/mol; activation energy 247 ± 3 kJ/mol
11. C/C(CN1C=CNC1)=C1/CO1; ΔE +104 ± 3 kJ/mol; activation energy 254 ± 3 kJ/mol
12. C/C(=C/[C@@H]1N=CCN1)[C@H]1CO1; ΔE +27 ± 3 kJ/mol; activation energy 255 ± 3 kJ/mol
13. C/C(=C\[C@@H]1N=CCN1)[C@H]1CO1; ΔE +24 ± 3 kJ/mol; activation energy 255 ± 3 kJ/mol
14. C/C(=C/[C@@H]1C=NCN1)[C@@H]1CO1; ΔE +24 ± 3 kJ/mol; activation energy 265 ± 3 kJ/mol
15. C=C(C)[C@@H]1O[C@H]1[C@@H]1N=CCN1; ΔE +1 ± 3 kJ/mol; activation energy 280 ± 3 kJ/mol
16. C=C(C[C@@H]1N=CCN1)[C@H]1CO1; ΔE +23 ± 3 kJ/mol; activation energy 306 ± 3 kJ/mol
FC(F)(F)c1ccc(C2CO2)cc1.c1c[nH]cn1
1. FC(F)(F)C1=C[C@@H]2[C@H]3C=N[C@H](N3)[C@]2([C@H]2CO2)C=C1; ΔE +121 ± 5 kJ/mol; activation energy 182 ± 5 kJ/mol
Fc1ccc(C2CO2)cc1.c1c[nH]cn1
1. F[C@]12C=C[C@]([C@@H]3CO3)(C=C1)[C@@H]1N=CN[C@@H]12; ΔE +71 ± 4 kJ/mol; activation energy 176 ± 4 kJ/mol
2. FC1=C[C@@H]2C([C@@H]3CO3)=C[C@H]1[C@H]1NC=N[C@H]12; ΔE +71 ± 4 kJ/mol; activation energy 183 ± 4 kJ/mol
3. FC1=CC[C@]([C@@H]2C=NC=N2)([C@H]2CO2)C=C1; ΔE +114 ± 4 kJ/mol; activation energy 262 ± 5 kJ/mol
4. F[C@H]1C=C[C@@](c2c[nH]cn2)([C@@H]2CO2)C=C1; ΔE +41 ± 4 kJ/mol; activation energy 272 ± 5 kJ/mol
C=CC1CO1.c1c[nH]cn1
1. C1=N[C@@H]2C[C@@H]([C@@H]3CO3)[C@H]1N2; ΔE -30 ± 3 kJ/mol; activation energy 120 ± 3 kJ/mol
2. C[C@@H]([C@H]1C=NC=N1)[C@H]1CO1; ΔE -45 ± 3 kJ/mol; activation energy 203 ± 3 kJ/mol
3. C1=NC=N[C@@H]1CC[C@H]1CO1; ΔE -39 ± 3 kJ/mol; activation energy 205 ± 3 kJ/mol
4. C1=NC=N[C@@H]1CC[C@@H]1CO1; ΔE -39 ± 3 kJ/mol; activation energy 208 ± 3 kJ/mol
5. [O-]C/C=C/CC1C=NC=[NH+]1; ΔE +203 ± 9 kJ/mol; activation energy 210 ± 9 kJ/mol
6. C1=NC(C/C=C2/CO2)CN1; ΔE +13 ± 3 kJ/mol; activation energy 225 ± 3 kJ/mol
7. C1=NC(C/C=C2\CO2)CN1; ΔE +17 ± 3 kJ/mol; activation energy 226 ± 3 kJ/mol
8. c1cn(CCC2CO2)cn1; ΔE -90 ± 3 kJ/mol; activation energy 227 ± 3 kJ/mol
9. C1=N[C@@H](/C=C/[C@H]2CO2)NC1; ΔE +15 ± 3 kJ/mol; activation energy 241 ± 3 kJ/mol
10. C=C([C@@H]1N=CCN1)[C@@H]1CO1; ΔE +16 ± 3 kJ/mol; activation energy 253 ± 3 kJ/mol
11. C=C[C@@H]1O[C@@H]1[C@@H]1N=CCN1; ΔE +6 ± 3 kJ/mol; activation energy 277 ± 3 kJ/mol
C=CC(=C)C.N#CCC1CO1
1. CC1=CCC(CC2CO2)=NC1; ΔE -100 ± 3 kJ/mol; activation energy 131 ± 3 kJ/mol
2. C=C(C)CCN=C=CC1CO1; ΔE +33 ± 3 kJ/mol; activation energy 200 ± 3 kJ/mol
3. CC(C)=CCC1(CC#N)CO1; ΔE -110 ± 3 kJ/mol; activation energy 236 ± 3 kJ/mol